Calculated reaction energies (gas phase, no zero-point energy; reactants and products apart; from a machine-learned potential, ±4 kJ/mol)

CNC.COC(=O)OCCCO

| product | reaction energy (kJ/mol) |
|---|---|
| COC(O)(OCCCO)N(C)C | 14 |
| CN(C)C(=O)OCCCO.CO | -17 |
| CNCC(O)(OC)OCCCO | 35 |
| CNC(=O)OCCCO.COC | -4 |

C#CCOC(=O)OC.Cl

| product | reaction energy (kJ/mol) |
|---|---|
| C#CCOC(O)(Cl)OC | 48 |
| C=C(Cl)COC(=O)OC | -139 |